Isomers by computed energy, kcal/mol (electronic energies, gas phase; best shapes found; ±0.7 kcal/mol)

isomer,energy
C=C1CC[C@@H](CCC)[C@H]1F,0.0
C=C(C)C(F)C(=C)CCC,14.8
CCC[C@@]12CC[C@]1(C)[C@@H]2F,25.3

isomer,energy
C/N=C(/C=C/C(C)=N)C(C)C,0.0
C/N=C1\[C@@H](C)C[C@@H]1/C=C(/C)N,3.9
CNC1=C(/C=C(/C)N)CC1C,4.7

isomer,energy
C=CCCc1c[nH]c2ccccc12,0.0
c1ccc2c(C3CCC3)c[nH]c2c1,3.1
c1ccc2c(c1)=NCC=2C1CCC1,29.8

isomer,energy
C[Si](C)(C)C1=CCCO1,0.0
C/C=C/C(=O)[Si](C)(C)C,1.6
C[Si](C)(C)C(=O)C1CC1,8.6
C[Si](C)(C)C(O)=C1CC1,25.4